Easiest reactions found, calculated (gas phase, no zero-point energy; relative to separate molecules; products apart, ions in contact; closed-shell steps only; machine-learned potential)

reaction, barrier, reaction energy (kcal/mol)
C=C/N=C/F.ON1CNC1 -> C=C/N=C/N1CN(O)C1.F | 19.0 ± 0.7 | -13.5 ± 0.7
C=C/N=C/F.ON1CNC1 -> ON1CN(CC/N=C/F)C1 | 51.5 ± 0.7 | -17.2 ± 0.7
COC/[O+]=C/CC(C)(C)C -> C=O.C=[O+]CCC(C)(C)C | 27.5 ± 0.4 | +17.1 ± 0.4
COC/[O+]=C/CC(C)(C)C -> C=[O+]COCCC(C)(C)C | 33.0 ± 0.4 | +14.9 ± 0.4
COC/[O+]=C/CC(C)(C)C -> C/[O+]=C/CC(C)(C)C.C=O | 62.6 ± 0.5 | +5.7 ± 0.4
COC/[O+]=C/CC(C)(C)C -> C.CC(C)(C)C/C=[O+]/C=O | 84.9 ± 0.5 | +6.3 ± 0.4
CNC1=C(C)CC(CS[SiH3])O1 -> CNC(=O)C(C)C/C=C/S[SiH3] | 60.2 ± 0.8 | -12.5 ± 0.8
CNC1=C(C)CC(CS[SiH3])O1 -> CN=C=C(C)CC(O)CS[SiH3] | 68.5 ± 0.8 | +20.6 ± 0.8
N[C@@]1(Cl)C[C@@H]2NB21 -> [NH2+]=C(Cl)[B-]12CC1N2 | 13.0 ± 0.5 | -12.4 ± 0.5
N[C@@]1(Cl)C[C@@H]2NB21 -> Cl.N=[B-]1C=CC1=[NH2+] | 38.5 ± 0.6 | -11.9 ± 0.5
N#CC(=O)CS.SC1C=NCO1 -> N#C[C@@](O)(CS)[C@@H]1N=CO[C@H]1S | 37.7 ± 0.8 | -27.7 ± 0.8
N#CC(=O)CS.SC1C=NCO1 -> N=C(C(=O)CS)[C@@H]1N=CO[C@@H]1S | 37.8 ± 0.8 | -25.3 ± 0.8
N#CC(=O)CS.SC1C=NCO1 -> O=C(/C=N/[C@@H]1N=CO[C@@H]1S)CS | 37.8 ± 0.9 | -16.6 ± 0.8
CC(CP)SCCCl -> C/C=C/P.SCCCl | 72.3 ± 0.6 | +21.5 ± 0.6
CC(CP)SCCCl -> CC1CPCCS1.Cl | 74.9 ± 0.6 | -8.3 ± 0.6
CC(CP)SCCCl -> C=CCl.CC(S)CP | 78.8 ± 0.6 | +23.9 ± 0.6
CCc1ccc(OC(C)=O)s1 -> C=C=O.CCC1=CCC(=O)S1 | 59.2 ± 0.8 | +28.9 ± 0.8
CCc1ccc(OC(C)=O)s1 -> C=C(O)Oc1ccc(CC)s1 | 75.2 ± 0.8 | +26.3 ± 0.8
CCc1ccc(OC(C)=O)s1 -> CCC=C=CC(=S)OC(C)=O | 97.0 ± 0.8 | +37.8 ± 0.8
CCc1ccc(OC(C)=O)s1 -> CCc1ccc(OCC=O)s1 | 108.4 ± 0.8 | +24.2 ± 0.8
C=C(C)[Si](C)(O)CCl -> CC1([Si](C)(O)Cl)CC1 | 50.5 ± 0.6 | -29.1 ± 0.6
C=C(C)[Si](C)(O)CCl -> C=C(C)[Si](O)(Cl)CC | 59.6 ± 0.6 | -31.4 ± 0.6
C=C(C)[Si](C)(O)CCl -> C=CC.C[Si](=O)CCl | 65.2 ± 0.6 | +44.7 ± 0.6
C=C(C)[Si](C)(O)CCl -> C=C(C)[Si](C)=O.CCl | 68.9 ± 0.6 | +39.6 ± 0.6
C=C(C)[Si](C)(O)CCl -> CC1(C)O[Si]1(C)CCl | 69.6 ± 0.6 | +28.6 ± 0.6
C=C(C)[Si](C)(O)CCl -> C.C=C(C)[Si](=O)CCl | 71.5 ± 0.6 | +42.4 ± 0.6
C=C(C)[Si](C)(O)CCl -> C[C@@]1(CCl)C[Si@]1(C)O | 75.9 ± 2.1 | +18.2 ± 0.6
C#CNOC(C)CCC -> C=C=N.CCCC(C)=O | 26.4 ± 0.6 | -50.3 ± 0.6
C#CNOC(C)CCC -> CCCC1CC[C]NO1 | 61.1 ± 0.7 | -14.2 ± 0.6
C#CNOC(C)CCC -> CCCC(C)ON1C=C1 | 64.4 ± 0.6 | +19.9 ± 0.6
CSC(=O)N(N)C(C)=N -> CC#N.CSC(=O)NN | 65.5 ± 0.6 | +5.9 ± 0.6
CSC(=O)N(N)C(C)=N -> C=C(N)N(N)C(=O)SC | 67.7 ± 0.6 | +8.3 ± 0.6
CSC(=O)N(N)C(C)=N -> C=C1NC(O)(SC)N1N | 73.6 ± 0.7 | +37.5 ± 0.7
CSC(=O)N(N)C(C)=N -> C.CSC(=O)N(N)C#N | 105.8 ± 0.7 | +19.2 ± 0.6
CSC(=O)N(N)C(C)=N -> C=S.CC(=N)N(N)C=O | 110.8 ± 0.6 | +35.0 ± 0.6
C[C@@H](CO)O[Si@H](C)F -> C[C@H]1CO[Si@@H](C)O1.F | 35.1 ± 0.6 | +22.1 ± 0.6
C[C@@H](CO)O[Si@H](C)F -> C=CCO.C[SiH](O)F | 72.3 ± 0.6 | +19.4 ± 0.6
C[C@@H](CO)O[Si@H](C)F -> CC(C)O[Si](C)(O)F | 77.5 ± 0.6 | -48.4 ± 0.6
C[C@@H](CO)O[Si@H](C)F -> C=C(C)O[SiH](C)F.O | 78.7 ± 0.6 | +10.0 ± 0.6
C[C@@H](CO)O[Si@H](C)F -> CCCO.C[Si](=O)F | 84.7 ± 0.6 | +29.6 ± 0.6
C[C@@H](CO)O[Si@H](C)F -> C[C@@H](C=O)O[Si@H](C)F.[H][H] | 96.0 ± 0.6 | +28.6 ± 0.6
O=Cc1ccc(-c2ccc(F)cc2)s1 -> O=CC=C=CC(=S)c1ccc(F)cc1 | 110.1 ± 1.0 | +49.2 ± 1.0